Computed reactions, easiest found (electronic energies, gas phase; from a machine-learned potential)

reactant: NOC12CNC1=CS2
product: NOC1=C(C=S)NC1
reaction energy: -29.4 ± 0.6 kcal/mol
barrier: 18.1 ± 0.7 kcal/mol

reactant: NOC12CNC1=CS2
product: NO[C@]12CN3[C@H](S1)[C@@H]32
reaction energy: -9.7 ± 0.6 kcal/mol
barrier: 69.2 ± 2.1 kcal/mol